Calculated relative energies of isomers, kJ/mol (electronic energies, gas phase; best shapes found; ±3 kJ/mol)

C/C=C1\[N-]C=CO\C1=[NH+]/C < CN[C@]12OC=CN=C1[C@H]2C < CNC1=C(/N=C\C=O)C1C
0, 94, 98

---

CN(C)CCCP(C)(C)=O < CN(C)P1(C)(C)CCCO1 < C=P(C)(O)CCCN(C)C < CN(C)CCC=P(C)(C)O < C=P(C)(C)OCCN(C)C < CN(C)C1CCP1(C)(C)O < CN(C)CCC[PH]1(C)CO1
0, 145, 156, 164, 188, 192, 294